[3,3] sigmatropic shift, calculated (electronic energies, gas phase; closed-shell steps only; from a machine-learned potential)

(barrier, reaction energy; kJ/mol)
- C=C=C(C)OC(N=S)OC → C=C(S/N=C/OC)C(C)=O: 28 ± 9, -248 ± 9
- C=NC(C=N)S/C=C\O → N=C/C=N/CC(O)C=S: 87 ± 3, -12 ± 3
- C=C(Cl)OC(C)C1=CC1 → C/C=C1\CC1CC(=O)Cl: 96 ± 3, -180 ± 3
- CN(O)/C(=C\O)SN=C=O → CN(O)C(=S)C(O)OC#N: 112 ± 3, -6 ± 3
- C#COC(C)C=N → C/C=C/NC=C=O: 112 ± 2, -110 ± 2
- C/N=N/SN/C(=C\O)CNC → CNCC(=N)C(O)N(C)N=S: 147 ± 3, -23 ± 3
- CC(F)(C=C=N)N=C=O → C/C(F)=C\C(=N)OC#N: 153 ± 3, 58 ± 3
- C#C[C@H](CO)[C@@H]1NN=C1C → CC1=CNN1C=C=CCO: 207 ± 3, 63 ± 3
- C=CCCC(=N)O → C=CCNC(=C)O: 221 ± 2, 73 ± 2
- C=CN(C)C(C#N)CC → CCC=C=NC/C=N\C: 224 ± 3, 113 ± 3